Isomers by computed energy, kcal/mol (electronic energies, gas phase; best shapes found; machine-learned potential, ±0.6 kcal/mol)

isomer,energy
NCC(N)(O)NC=O,0.0
NCC(N)N(O)C=O,47.1
N[C@H]1CN[C@H](O)N1O,51.6
NC[C@H]1N[C@H](O)N1O,72.0

isomer,energy
CS[C@H]1C([O-])=NC(=O)[C@H]1C,0.0
CSC1(C)C=C([O-])NC1=O,11.6
CSC1C(=O)NC([O-])=C1C,13.8
CSC1C(O)=NC([O-])=C1C,34.2

isomer,energy
O=C/C(Cl)=C\NCO,0.0
OC1OCNC=C1Cl,2.7
C=N/C=C(/Cl)C(O)O,11.6
[O-][C@H]1OC[NH+]=C[C@@H]1Cl,38.0

isomer,energy
CN(C)SC(N)=O,0.0
CN(C)SC(=N)O,14.1
CN1CC(N)(O)S1,27.8